Lowest calculated barriers found (electronic energies, gas phase; relative to separate molecules; machine-learned potential, ±0.04 eV)

Reactions of N#CC[C+]1CCCC1
1. N#CCC1C[CH+]CC1; Ea = 0.45 eV; energy change 0.29 eV
2. N#CC1[CH+]CCCC1; Ea = 1.27 eV; energy change 0.29 eV
3. [NH+]#CCC1=CCCC1; Ea = 1.48 eV; energy change -0.53 eV  ([1,5] hydrogen shift)

* * *

Reactions of C/C=N\C(N)=O.C1CN2NC2N1
1. C[C@H](/N=C(/N)O)N1CCN2N[C@H]21; Ea = 0.48 eV; energy change -0.25 eV  (addition)
2. C/C=N\[C@](N)(O)N1[C@@H]2NCCN21; Ea = 2.03 eV; energy change 0.17 eV  (addition)

* * *

Reactions of C=C/C(S)=C/C.N#C/N=N\CO
1. CC1C(S)=CCN=C1/N=N\CO; Ea = 0.87 eV; energy change -1.51 eV  ([4+2] cycloaddition)
2. C=CC(S)(C=C)N(C#N)NCO; Ea = 1.06 eV; energy change -0.64 eV  (addition)
3. C/C=C(\S)CCOC/N=N\C#N; Ea = 2.38 eV; energy change -0.57 eV  (addition)